Calculated reactions, lowest barriers found (gas phase, electronic energies; reactants and products apart; closed-shell steps only; machine-learned potential)

reactant: C=[N+](C)[O-].CS(=O)CCl
product: [CH2-][S+](CCl)OCN(C)O
barrier: 27.9 ± 0.6 kcal/mol
reaction energy: +12.7 ± 0.6 kcal/mol

reactant: C=[N+](C)[O-].CS(=O)CCl
product: C=NC.CS(=O)(=O)CCl
barrier: 42.4 ± 0.6 kcal/mol
reaction energy: -43.0 ± 0.6 kcal/mol

reactant: C=[N+](C)[O-].CS(=O)CCl
product: CSOCN(C)OCCl
barrier: 46.1 ± 0.7 kcal/mol
reaction energy: -16.5 ± 0.6 kcal/mol

---

reactant: C=[N+](C)[O-].CS(=O)(=O)CCl
product: C=NC.COS(=O)(=O)CCl
barrier: 82.0 ± 0.8 kcal/mol
reaction energy: -29.1 ± 0.7 kcal/mol

---

reactant: O=[O+][O-].[SiH3]CCl
product: OOO[SiH2]CCl
barrier: 15.5 ± 0.4 kcal/mol
reaction energy: -77.8 ± 0.4 kcal/mol

reactant: O=[O+][O-].[SiH3]CCl
product: OOOC([SiH3])Cl
barrier: 24.9 ± 2.0 kcal/mol
reaction energy: -43.8 ± 0.4 kcal/mol